Easiest reactions found, calculated (gas phase, electronic energies; relative to separate molecules; products apart, ions in contact; closed-shell steps only; machine-learned potential)

**ClP1S[C@@H]2O[C@@H]21.NC#CC=O**
→ NC(=C=CO)[C@@]12O[C@@H]1P(Cl)S2: ΔE -22.7 ± 0.8 kcal/mol   activation energy 48.8 ± 0.8 kcal/mol

* * *

**FNC1=CSNO1**
→ N=C1ONSC1F: ΔE -54.6 ± 0.5 kcal/mol   activation energy 24.7 ± 2.1 kcal/mol
→ F/N=C1/CSNO1: ΔE -15.0 ± 0.5 kcal/mol   activation energy 53.9 ± 0.5 kcal/mol
→ FNC1[C]SNO1: ΔE 31.4 ± 0.5 kcal/mol   activation energy 61.6 ± 0.5 kcal/mol

* * *

**CC(OCCl)(C(N)=O)C1CC1**
→ CC(OCCl)(C(=N)O)C1CC1: ΔE 12.4 ± 0.8 kcal/mol   activation energy 47.0 ± 0.8 kcal/mol
→ C=C(C(N)=O)C1CC1.C=O.Cl: ΔE 30.9 ± 0.8 kcal/mol   activation energy 58.4 ± 0.8 kcal/mol
→ C/C=C/C(C)(OCCl)C(N)=O: ΔE -6.2 ± 0.8 kcal/mol   activation energy 72.3 ± 2.1 kcal/mol
→ C=C(C)C(C)(OCCl)C(N)=O: ΔE -6.7 ± 0.8 kcal/mol   activation energy 73.2 ± 2.1 kcal/mol
→ CC(OCCl)C1CC1.N=C=O: ΔE 17.3 ± 0.8 kcal/mol   activation energy 93.9 ± 0.8 kcal/mol

* * *

**CC1(C=N)CS1.S=C(Cl)C1C=C1**
→ C[C@@]1(CN[C@@H]2C=C2C(=S)Cl)CS1: ΔE -15.5 ± 0.9 kcal/mol   activation energy 27.6 ± 0.8 kcal/mol

* * *

**COC[NH+]1CC1SC**
→ C=O.C[S+](C)C1CN1: ΔE 15.0 ± 0.6 kcal/mol   activation energy 76.9 ± 0.6 kcal/mol
→ C.C/[S+]=C\CNC=O: ΔE -10.7 ± 0.6 kcal/mol   activation energy 101.2 ± 0.6 kcal/mol

* * *

**C#CCN(C)P**
→ C=C=C.CN=P: ΔE 19.5 ± 0.4 kcal/mol   activation energy 39.3 ± 0.4 kcal/mol
→ C=C=C.C=NP: ΔE 17.7 ± 0.4 kcal/mol   activation energy 50.5 ± 0.4 kcal/mol